Isomers, calculated energies in kJ/mol (gas phase, no zero-point energy; best shapes found)

O=C1C[C@@H]2C=N[C@@]1(F)N2  0
C=NC1(F)N=CCC1=O  21 ± 3
OC1=C[C@@H]2C=N[C@@]1(F)N2  82 ± 3
O[C@]12C[C@@H]3C=N[C@@]1(F)N32  129 ± 3
O=C1C[C@@H]2[C]N[C@@]1(F)N2  137 ± 3

CO/C([O-])=C\C=O  0
C=C([O-])C(=O)OC  69 ± 1
CC1([O-])COC1=O  93 ± 1
COCC([O-])=C=O  241 ± 1

B/C(=C\C)CN  0
C[C@@H]1B[C@@H]1CN  70 ± 2
[BH2-]=C(C=C)C[NH3+]  107 ± 2

Cc1nc(=O)n(C)o1  0
C=C1NC(=O)N(C)O1  56 ± 2
C=C(N=C=O)ONC  127 ± 2